Calculated reactions (electronic energies, gas phase; ±0.6 kcal/mol)

{"reactant": "CCC(Cl)(CC)C(C)F", "reactions_kcal_mol": [{"product": "C/C=C(/CC)C(C)F.Cl", "barrier": 53.1, "type": "loss of hydrogen chloride"}, {"product": "CCC(CC)=C(C)F.Cl", "barrier": 54.0, "type": "loss of hydrogen chloride"}, {"product": "C=CC(Cl)(CC)CC.F", "barrier": 63.8, "type": "loss of hydrogen fluoride"}, {"product": "CC[C@](C)(CCl)[C@@H](C)F", "barrier": 67.2}, {"product": "CCC(C)(CC)C(F)Cl", "barrier": 72.7}]}